Calculated reaction energies (gas phase, no zero-point energy; reactants and products apart; machine-learned potential)

Reactions of C=C(C)/C=C\C=O.S
1. C=C(C)/C=C\C(O)S; energy change -36 ± 2 kJ/mol
2. CC(C)=CC(S)C=O; energy change -79 ± 2 kJ/mol

---

Reactions of C=CC=O.S
1. O/C=C\CS; energy change -51 ± 1 kJ/mol
2. C=CC(O)S; energy change -38 ± 1 kJ/mol
3. CC(S)C=O; energy change -86 ± 1 kJ/mol
4. O=CCCS; energy change -82 ± 1 kJ/mol

---

Reactions of O=C/C=C/CC(=O)O.S
1. O=C(O)C/C=C/C(O)S; energy change -35 ± 3 kJ/mol
2. O=CCC(S)CC(=O)O; energy change -71 ± 3 kJ/mol
3. O=CC(S)CCC(=O)O; energy change -76 ± 3 kJ/mol

---

Reactions of NC(=O)/C=C/C=O.S
1. N/C(O)=C/C(S)C=O; energy change 11 ± 2 kJ/mol
2. NC(O)(S)/C=C/C=O; energy change 30 ± 2 kJ/mol
3. NC(=O)CC(S)C=O; energy change -83 ± 2 kJ/mol

---

Reactions of O=C/C=C/c1cccs1.S
1. O/C=C\C(S)c1cccs1; energy change -22 ± 3 kJ/mol
2. O=CCC(S)c1cccs1; energy change -54 ± 3 kJ/mol
3. O/C=C/C(S)c1cccs1; energy change -15 ± 3 kJ/mol
4. O=C/C=C/[C@H]1SC=C[C@@H]1S; energy change 25 ± 3 kJ/mol
5. O=CC(S)/C=C1/CC=CS1; energy change 21 ± 3 kJ/mol

---

Reactions of BO.C=CC=O
1. C/C=C\OBO; energy change -233 ± 2 kJ/mol
2. C=CCOBO; energy change -211 ± 2 kJ/mol
3. [BH2-]1OC=CC[OH+]1; energy change -19 ± 2 kJ/mol
4. BOC(O)C=C; energy change -29 ± 2 kJ/mol
5. O=CCCBO; energy change -143 ± 2 kJ/mol
6. BOC/C=C\O; energy change -22 ± 2 kJ/mol
7. OBC/C=C\O; energy change -111 ± 2 kJ/mol
8. C/C=C/OBO; energy change -231 ± 2 kJ/mol

---

Reactions of BO.O=C/C=C\CF
1. OBO/C=C\CCF; energy change -236 ± 2 kJ/mol
2. BOC(O)/C=C\CF; energy change -25 ± 2 kJ/mol
3. BOC(/C=C\O)CF; energy change -31 ± 2 kJ/mol
4. OBC(/C=C\O)CF; energy change -112 ± 2 kJ/mol

---

Reactions of BO.O=C/C=C/C1CC1
1. [BH2-]1OC=CC(C2CC2)[OH+]1; energy change -24 ± 3 kJ/mol
2. OBC(/C=C\O)C1CC1; energy change -83 ± 3 kJ/mol
3. OBO/C=C/CC1CC1; energy change -214 ± 3 kJ/mol

---

Reactions of BO.O=C/C=C/c1ccc(Cl)cc1
1. OBOC/C=C/c1ccc(Cl)cc1; energy change -207 ± 4 kJ/mol
2. BOC(O)/C=C/c1ccc(Cl)cc1; energy change -25 ± 4 kJ/mol
3. O=CC/C=C1/C=CC(Cl)=CC1BO; energy change -5 ± 4 kJ/mol
4. BOC1(/C=C/C=O)C=CC(Cl)=CC1; energy change 103 ± 4 kJ/mol

---

Reactions of BO.O=C/C=C/c1cccs1
1. OBO/C=C\Cc1cccs1; energy change -203 ± 3 kJ/mol
2. O=CC(BO)/C=C1\CC=CS1; energy change -37 ± 3 kJ/mol
3. O=CC/C=C1/SC=CC1BO; energy change -37 ± 3 kJ/mol
4. O=C/C=C/[C@H]1C=C[C@H](BO)S1; energy change -34 ± 3 kJ/mol
5. O=CC/C=C1\SC=CC1BO; energy change -40 ± 3 kJ/mol
6. O=CC(BO)/C=C1/CC=CS1; energy change -46 ± 3 kJ/mol

---

Reactions of BO.O=C/C=C\F
1. OBO/C=C\CF; energy change -226 ± 2 kJ/mol
2. O=CC(BO)CF; energy change -148 ± 2 kJ/mol
3. B=O.O/C=C\CF; energy change -56 ± 2 kJ/mol
4. BOC(O)/C=C\F; energy change -27 ± 2 kJ/mol

---

Reactions of BO.COC(=O)/C=C/C=O
1. COC(/C=C/C=O)OBO; energy change -144 ± 3 kJ/mol
2. COC(=O)/C=C/COBO; energy change -219 ± 3 kJ/mol
3. CO/C(=C/CC=O)OBO; energy change -144 ± 3 kJ/mol
4. CO[C@]1(OBO)C[C@@H]1C=O; energy change -110 ± 3 kJ/mol